Calculated reaction path (gas phase, no zero-point energy; ±3 kJ/mol)

CCC(OC)C(Br)=C=O → C=O.CC/C=C(\Br)C=O (loss of formaldehyde)

18
reactant, positions in Å
C 0.999 -1.606 1.500
C -0.137 -1.389 0.513
C -0.216 0.052 0.036
O 0.984 0.327 -0.651
C 1.128 1.684 -1.017
C -1.428 0.308 -0.822
Br -1.682 -0.637 -2.437
C -2.339 1.211 -0.532
O -3.141 2.005 -0.254
H 1.031 -2.642 1.830
H 1.958 -1.359 1.049
H 0.869 -0.978 2.382
H -0.013 -2.028 -0.362
H -1.095 -1.642 0.969
H -0.305 0.719 0.906
H 1.058 2.335 -0.141
H 2.113 1.784 -1.462
H 0.371 1.984 -1.745

18
transition state, 204 kJ/mol above the reactant
C 1.003 -1.732 1.470
C -0.084 -1.576 0.418
C -0.457 -0.147 0.190
O 1.135 0.537 -0.585
C 1.017 1.815 -0.695
C -1.440 0.240 -0.710
Br -2.000 -0.901 -2.116
C -1.588 1.611 -0.990
O -2.364 2.442 -1.311
H 1.259 -2.781 1.603
H 1.899 -1.192 1.172
H 0.672 -1.344 2.433
H 0.235 -1.991 -0.538
H -0.984 -2.120 0.709
H -0.334 0.518 1.039
H 1.160 2.437 0.197
H 1.335 2.269 -1.636
H -0.310 2.045 -0.890

18
product, +8 kJ/mol relative to the reactant
C 0.781 -1.907 1.297
C -0.304 -1.678 0.255
C -0.777 -0.262 0.219
O 1.998 1.217 0.016
C 2.331 2.034 -0.805
C -1.689 0.249 -0.615
Br -2.551 -0.788 -1.922
C -2.037 1.678 -0.555
O -2.820 2.244 -1.276
H 1.105 -2.946 1.298
H 1.645 -1.276 1.095
H 0.416 -1.669 2.296
H 0.057 -1.946 -0.742
H -1.163 -2.328 0.436
H -0.332 0.438 0.921
H 2.316 3.112 -0.584
H 2.665 1.740 -1.809
H -1.487 2.215 0.239

Bond lengths, start to saddle to product (Å; atoms in order): C3–O4 1.41, 1.90, 3.15; C5–H18 1.09, 1.36, 3.96; C8–H18 3.07, 1.35, 1.10